Lowest calculated barriers found (gas phase, electronic energies; reactants and products apart; closed-shell steps only)

Reactions of C=C1CC1(S)S.[C]1CCN=N1

| product | barrier (kcal/mol) | reaction energy (kcal/mol) | kind |
|---|---|---|---|
| S.S=C1C[C@]12C[C@]21CCN=N1 | 44.2 ± 2.1 | -70.5 ± 2.1 |  |

Reactions of CP12=C(CBr)C1N2.N#CCCP

| product | barrier (kcal/mol) | reaction energy (kcal/mol) | kind |
|---|---|---|---|
| CP12=NC1C2(CBr)C(=N)CCP | 39.2 ± 0.8 | -7.3 ± 0.8 | addition |
| CP1NCC1(CBr)PCCC#N | 47.2 ± 2.2 | -22.6 ± 0.8 |  |

Reactions of O=C1C[C@H]2CN[C@@H]1C2

| product | barrier (kcal/mol) | reaction energy (kcal/mol) | kind |
|---|---|---|---|
| O[C@]12C[C@@H]3C[C@H]1N2C3 | 58.5 ± 0.6 | 14.9 ± 0.6 |  |
| O=C1C[C@@H]2[CH-][C@H]1[NH2+]C2 | 73.6 ± 0.6 | 66.0 ± 0.6 | hydrogen shift |
| [O-]/C=C/C1CC=[NH+]C1 | 76.8 ± 0.6 | 60.7 ± 0.6 |  |
| OC1=C[C@H]2CN[C@@H]1C2 | 79.2 ± 0.6 | 17.1 ± 0.6 | [1,3] hydrogen shift |
| C=C(O)C1CC=CN1 | 80.9 ± 0.8 | 16.0 ± 0.6 |  |
| O=CCC1CC=NC1 | 81.8 ± 0.6 | 8.3 ± 0.6 |  |
| CC1CN=CC(=O)C1 | 106.1 ± 0.6 | 2.5 ± 0.6 |  |
| C=NC1CCCC1=O | 113.5 ± 0.6 | 8.6 ± 0.6 |  |

Reactions of CC(C)=CPO

| product | barrier (kcal/mol) | reaction energy (kcal/mol) | kind |
|---|---|---|---|
| C=C(C)/C=P/O.[H][H] | 52.3 ± 0.4 | 28.1 ± 0.4 | loss of hydrogen |
| C=C(C)C.O=P | 60.1 ± 0.4 | 26.6 ± 0.4 |  |
| CC(C)(O)C=P | 65.8 ± 0.4 | 17.0 ± 0.4 | [1,3] shift of a group |
| CC(C)C1OP1 | 69.6 ± 0.4 | 14.2 ± 0.4 |  |
| CC(C)=C=P.O | 71.7 ± 0.4 | 36.0 ± 0.4 | loss of water |

Reactions of C=C(CF)N1NO1.NCC1=C(O)C1

| product | barrier (kcal/mol) | reaction energy (kcal/mol) | kind |
|---|---|---|---|
| C[C@](CF)(N1NO1)[C@@]1(CN)C=C1O | 29.1 ± 1.0 | -28.5 ± 0.9 | addition |

Reactions of COC(C)(O)CN(C)O

| product | barrier (kcal/mol) | reaction energy (kcal/mol) | kind |
|---|---|---|---|
| CC(=O)CN(C)O.CO | 42.3 ± 0.6 | 12.0 ± 0.6 | loss of methanol |
| C=NC.COC(C)=O.O | 46.4 ± 0.6 | -21.7 ± 0.7 |  |
| C/N=C/C(C)(O)OC.O | 63.2 ± 0.6 | -24.5 ± 0.6 | loss of water |
| CNO.COCC(C)=O | 64.1 ± 0.7 | 19.2 ± 0.6 |  |
| C=NCC(C)(O)OC.O | 65.8 ± 0.6 | -19.3 ± 0.7 | loss of water |
| C.COC(=O)CN(C)O | 87.5 ± 0.6 | -1.6 ± 0.6 | loss of methane |

Reactions of C/C=C\C(C)Br.COC[SiH3]

| product | barrier (kcal/mol) | reaction energy (kcal/mol) | kind |
|---|---|---|---|
| COC[SiH2][C@H](C)C[C@@H](C)Br | 63.5 ± 0.7 | -27.9 ± 0.7 | addition |
| CO[C@H](C)[C@@H](C[SiH3])[C@@H](C)Br | 74.1 ± 0.7 | -28.6 ± 0.7 |  |
| CO[C@H]([SiH3])[C@H](C)C[C@H](C)Br | 84.6 ± 0.7 | -24.6 ± 0.7 | addition |

Reactions of C/C(F)=C\[Si](C)([SiH3])[SiH2]O

| product | barrier (kcal/mol) | reaction energy (kcal/mol) | kind |
|---|---|---|---|
| C=C(F)/C=[Si](\C)[SiH3].O[SiH3] | 62.2 ± 0.6 | 45.7 ± 0.6 |  |
| C[C@]1(F)C[Si@@](C)([SiH3])[SiH2]O1 | 63.1 ± 0.7 | -14.2 ± 0.6 |  |
| CC#C[Si](C)([SiH3])[SiH2]O.F | 65.4 ± 0.6 | 17.4 ± 0.6 | loss of hydrogen fluoride |
| C/C(F)=C\[SiH](C)[SiH3].O=[SiH2] | 66.1 ± 0.6 | 43.2 ± 0.6 |  |
| C[C@H](F)[C@H]1O[SiH2][Si@]1(C)[SiH3] | 76.8 ± 0.6 | 13.2 ± 0.6 |  |
| C[C@H](F)[C@H]1O[SiH2][Si@@]1(C)[SiH3] | 77.2 ± 0.7 | 13.2 ± 0.6 |  |

Reactions of C/C=C/C(C)(C)SCC

| product | barrier (kcal/mol) | reaction energy (kcal/mol) | kind |
|---|---|---|---|
| CC[C@H]1[C@@H](C)SC1(C)C | 96.6 ± 0.7 | -4.9 ± 0.6 |  |
| C=S.CC(C)=CC(C)C | 98.8 ± 0.7 | 26.9 ± 0.6 |  |

Reactions of O=C=C1[C@H]2S[C@]12O

| product | barrier (kcal/mol) | reaction energy (kcal/mol) | kind |
|---|---|---|---|
| O=C=C=C(O)C=S | 7.7 ± 0.5 | -43.4 ± 0.5 |  |
| O=C=C=CC(O)=S | 10.2 ± 0.5 | -44.4 ± 0.5 |  |

Reactions of SSC/N=C\Br

| product | barrier (kcal/mol) | reaction energy (kcal/mol) | kind |
|---|---|---|---|
| Br.[C-]#[N+]CSS | 37.6 ± 0.6 | 21.3 ± 0.5 | loss of hydrogen bromide |

Reactions of C#CON1NN1.S=C1CON1

| product | barrier (kcal/mol) | reaction energy (kcal/mol) | kind |
|---|---|---|---|
| C=C(ON1NN1)SC1=CON1 | 36.9 ± 0.8 | -38.0 ± 0.8 | addition |